Computed activation energies (electronic energies, gas phase; closed-shell steps only)

CC(Cl)=[C:1]=N[CH2:2][N:3]=[NH:4]>>C/C(Cl)=[CH:1]/N=[CH2:2].[N:3]#[N:4]
broken C2–N3, N4–H5; formed C1–H5
barrier 10.0 ± 0.6 kcal/mol

C[C:1](Cl)=C=[N:2][CH2:3]N=[NH:4]>>C[C:1](Cl)(C#[N:2])[NH:4]N=[CH2:3]
broken N2–C3; formed C1–N4
barrier 23.5 ± 0.6 kcal/mol

CC(Cl)=C=[N:1][CH2:2][N:3]=[NH:4]>>C/C(Cl)=[C-]\[NH+:1]=[CH2:2].[N:3]#[N:4]
broken C2–N3, N4–H5; formed N1–H5
barrier 31.3 ± 0.6 kcal/mol

CC(Cl)=C=[N:1][CH2:2][N:3]=[NH:4]>>C/C(Cl)=[C-]/[NH+:1]=[CH2:2].[N:3]#[N:4]
broken C2–N3, N4–H5; formed N1–H5
barrier 31.4 ± 0.6 kcal/mol

CC[C@:1]([C@H](N)OC#N)([CH3:2])[OH:3]>>CC[C:1](C(N)OC#N)=[CH2:2].[OH2:3]
broken C1–O3, C2–H4; formed O3–H4
barrier 73.0 ± 0.7 kcal/mol

C[CH2:1][C@@:2](C)([C@H](N)OC#N)[OH:3]>>C/[CH:1]=[C:2](/C)C(N)OC#N.[OH2:3]
broken C1–H4, C2–O3; formed O3–H4
barrier 75.0 ± 0.7 kcal/mol

CC[C@:1](C)([OH:2])[C@H:3](N)OC#N>>CC/[C:1](C)=[C:3](\N)OC#N.[OH2:2]
broken C1–O2, C3–H4; formed O2–H4
barrier 76.2 ± 0.7 kcal/mol

CC[C@:1](C)([OH:2])[C@H:3](N)OC#N>>CC[C:1](C)=[O:2].N#CO[CH2:3]N
broken C1–C3, O2–H4; formed C3–H4
barrier 94.6 ± 0.7 kcal/mol

CC/N=C(\[SH:1])[C:2](Cl)=[O:3]>>CC/N=C1\[S:1][C:2]1(Cl)[OH:3]
broken S1–H4; formed S1–C2, O3–H4
barrier 38.1 ± 0.6 kcal/mol

CC/[N:1]=C(\[SH:2])[C:3](Cl)=[O:4]>>CC[N:1]1C(=[S:2])[C:3]1(Cl)[OH:4]
broken S2–H5; formed N1–C3, O4–H5
barrier 45.2 ± 0.6 kcal/mol

C[CH2:1]/N=C(/C(=O)Cl)[SH:2]>>C/[CH:1]=N\C(C(=O)Cl)=[S:2].[H:3][H:4]
broken C1–H3, S2–H4; formed H3–H4
barrier 54.8 ± 0.6 kcal/mol

O=C(Cl)/C(=N/[CH2:2][CH3:1])[SH:3]>>O=C(Cl)C(N=[CH2:2])=[S:3].[CH4:1]
broken C1–C2, S3–H4; formed C1–H4
barrier 63.7 ± 0.6 kcal/mol

CC/[N:1]=C(/C(=O)Cl)[SH:2]>>CC[NH:1]C(C(=O)Cl)=[S:2]
broken S2–H3; formed N1–H3
barrier 66.3 ± 0.6 kcal/mol

CC(C)(C/[N:1]=N/[SH:2])NO>>CC(C)(C[NH:1]N=[S:2])NO
broken S2–H3; formed N1–H3
barrier 30.1 ± 0.6 kcal/mol

C(=[O:1])[N:2]1C2C[CH2:3][N:4]1CO2>>C(/[OH:1])=[N:2]/C1C[CH:3]=[N:4]CO1
broken N2–N4, C3–H5; formed O1–H5
barrier 63.4 ± 0.7 kcal/mol

C(=[O:1])[N:2]1C2CC[N:3]1[CH2:4]O2>>C(/[OH:1])=[N:2]\C1CC[N:3]=[CH:4]O1
broken N2–N3, C4–H5; formed O1–H5
barrier 76.8 ± 0.6 kcal/mol

C(=[O:1])[N:2]1C2C[CH2:3][N:4]1CO2>>C(/[OH:1])=[N:2]\C1C[CH:3]=[N:4]CO1
broken N2–N4, C3–H5; formed O1–H5
barrier 83.0 ± 0.6 kcal/mol

O=CN1N2C[CH2:2][CH:1]1[O:3]C2>>O=CN1N2C[CH:2]([CH2:1]1)[O:3]C2
broken C1–O3, C2–H4; formed C1–H4, C2–O3
barrier 87.3 ± 0.6 kcal/mol

O=C[N:1]1C2C[CH2:2][N:3]1CO2>>O=C[NH:1]C1C[CH:2]=[N:3]CO1
broken N1–N3, C2–H4; formed N1–H4
barrier 90.8 ± 0.7 kcal/mol

C1C[CH:2]([CH3:1])[S:3]C1>>C(C[CH:2]=[CH2:1])C[SH:3]
broken C1–H4, C2–S3; formed S3–H4
barrier 70.8 ± 0.5 kcal/mol

C[CH:1]1[CH2:2]CC[S:3]1>>C/[CH:1]=[CH:2]/CC[SH:3]
broken C1–S3, C2–H4; formed S3–H4
barrier 75.9 ± 2.0 kcal/mol

C1C[CH:2]([CH3:1])[S:3]C1>>C1C[CH2:2][CH2:1][S:3]C1
broken C1–H4, C2–S3; formed C1–S3, C2–H4
barrier 95.6 ± 0.4 kcal/mol

C[CH:1]1C[CH2:2]C[S:3]1>>C[C@@H:1]1C[C@@H:2]1C[SH:3]
broken C1–S3, C2–H4; formed C1–C2, S3–H4
barrier 101.1 ± 0.5 kcal/mol

C/[CH:1]=C1/OBC[N:2]1[CH2:3]N=[S:4]>>C[CH:1](C1=[N:2]CBO1)[S:4]N=[CH2:3]
broken N2–C3; formed C1–S4
barrier 2.3 ± 2.1 kcal/mol

C/C=C1/OBCN1[CH2:1]N=[S:2]>>C/C=C1/OBCN1/[CH:1]=N/[SH:2]
broken C1–H3; formed S2–H3
barrier 48.7 ± 2.1 kcal/mol

Cc1cn[c:1](C)[nH:2]1>>CC1=[N:2][CH:1](C)N=C1
broken N2–H3; formed C1–H3
barrier 50.8 ± 0.5 kcal/mol

Cc1nc[c:1](C)[nH:2]1>>CC1=[N:2][CH:1](C)C=N1
broken N2–H3; formed C1–H3
barrier 51.4 ± 0.5 kcal/mol

Cc1c[n:1]c([CH3:2])[nH]1>>CC1=C[NH:1]C(=[CH2:2])N1
broken C2–H3; formed N1–H3
barrier 74.5 ± 0.5 kcal/mol

C[c:1]1cnc([CH3:2])[nH]1>>C[CH:1]1C=NC(=[CH2:2])N1
broken C2–H3; formed C1–H3
barrier 93.4 ± 0.5 kcal/mol

C[c:2]1ncc([CH3:1])[nH]1>>C[CH:2]1N=CC(=[CH2:1])N1
broken C1–H3; formed C2–H3
barrier 95.0 ± 0.5 kcal/mol